Easiest reactions found, calculated (electronic energies, gas phase; products apart, ions in contact; closed-shell steps only; ±0.7 kcal/mol)

Reactions of CP[C@](O)(C(C)C)[C@@H](N)SC
1. CSC(N)C(C(C)C)=[PH](C)O; barrier 65 kcal/mol, reaction energy +5 kcal/mol
2. C[NH2+][C@@H]([S-])[C@](O)(PC)C(C)C; barrier 72 kcal/mol, reaction energy +16 kcal/mol
Reactions of C#C/C(C)=C/C(Br)NC
1. C#C/C(C)=C/C=[NH+]/C.[Br-]; barrier 15 kcal/mol, reaction energy +3 kcal/mol
Reactions of CC/C(N)=N/N(C)P(C)O
1. CC/C(N)=N/[NH+](C)P(C)[O-]; barrier 36 kcal/mol, reaction energy +7 kcal/mol
2. CCC(N)/N=[N+](/C)P(C)[O-]; barrier 46 kcal/mol, reaction energy +29 kcal/mol
3. C.CC/C(N)=N/N(C)P=O; barrier 61 kcal/mol, reaction energy +2 kcal/mol
4. C=PO.CCC(N)/N=N/C; barrier 62 kcal/mol, reaction energy +46 kcal/mol
5. CCC(=N)/N=N/C.CPO; barrier 70 kcal/mol, reaction energy +45 kcal/mol
6. C=NP(C)O.CCC(=N)N; barrier 73 kcal/mol, reaction energy +3 kcal/mol